Loss of hydrogen bromide, calculated (gas phase, no zero-point energy; products apart; closed-shell steps only)

reaction energy, barrier in kcal/mol
- CC[C@H](CCN)[C@@H](C)Br → Br.C=CC(CC)CCN: 23.8 ± 0.7, 50.0 ± 0.6
- CC(Br)CCCF → Br.C/C=C/CCF: 22.2 ± 0.5, 52.6 ± 0.5
- NC(=O)C(Br)CC[SiH3] → Br.NC(=O)/C=C/C[SiH3]: 17.4 ± 0.6, 54.1 ± 0.6
- C#CCCC(Br)Br → Br.C#CC/C=C\Br: 20.5 ± 0.5, 58.5 ± 0.5
- C=C(C)CCCBr → Br.C=CCC(=C)C: 21.8 ± 0.5, 59.0 ± 0.5
- COCCCBr → Br.COC1CC1: 28.9 ± 0.5, 83.0 ± 2.0